Computed reactions and barriers (gas phase, no zero-point energy; reactants and products apart; closed-shell steps only; from a machine-learned potential)

reactant: CCO[C@@]1(C)C(=[O:1])[NH:2]C[C@@H]1C
product: CCO[C@@]1(C)C([OH:1])=[N:2]C[C@@H]1C
bonds: broken N2–H3; formed O1–H3
reaction energy: +54 ± 3 kJ/mol
barrier: 218 ± 3 kJ/mol

reactant: C[C@@H]1CNC(=[O:4])[C@@:3]1(C)[O:2][CH2:1]C
product: CC1CNC([OH:4])=[C:3]1C.C[CH:1]=[O:2]
bonds: broken C1–H5, O2–C3; formed O4–H5
reaction energy: +132 ± 3 kJ/mol
barrier: 283 ± 3 kJ/mol

reactant: CC[O:1][C@:2]1([CH3:3])C(=O)NC[C@H]1C
product: CC1CNC(=O)[C:2]1=[CH2:3].CC[OH:1]
bonds: broken O1–C2, C3–H4; formed O1–H4
reaction energy: +72 ± 3 kJ/mol
barrier: 290 ± 3 kJ/mol

reactant: CCO[C@:1]1(C)C(=[O:2])NC[C@H:3]1[CH3:4]
product: CCO/[C:1](C)=C(\NC[CH:3]=[CH2:4])[OH:2]
bonds: broken C1–C3, C4–H5; formed O2–H5
reaction energy: +200 ± 3 kJ/mol
barrier: 348 ± 3 kJ/mol

reactant: CCO[C@]1(C)[C:1](=O)[NH:2]C[C@H:3]1C
product: CCO[C@]1(C)[C:1](=O)[C@:3]1(C)C[NH2:2]
bonds: broken C1–N2, C3–H4; formed C1–C3, N2–H4
reaction energy: +241 ± 3 kJ/mol
barrier: 396 ± 3 kJ/mol

reactant: CCO[C@@]1(C)[C@H](C)[CH2:3][NH:2][C:1]1=O
product: CCO[C@@](C)([C@H](C)[CH:3]=[NH:2])[CH:1]=O
bonds: broken C1–N2, C3–H4; formed C1–H4
reaction energy: +141 ± 3 kJ/mol
barrier: 403 ± 3 kJ/mol


reactant: C1N[S:1][C:2]12C[O:3][NH:4]2
product: C([NH+]=[S:1])[C:2](C[O-:3])=[NH:4]
bonds: broken S1–C2, O3–N4
reaction energy: -29 ± 9 kJ/mol
barrier: 145 ± 9 kJ/mol

reactant: C1N[S:1][C:2]12CO[NH:3]2
product: C(N[SH:1])[C:2]1=[N:3]OC1
bonds: broken S1–C2, N3–H4; formed S1–H4
reaction energy: -51 ± 2 kJ/mol
barrier: 152 ± 2 kJ/mol

reactant: C1N[S:1][C:2]12C[O:3][NH:4]2
product: C1N[S:1][NH:4][C:2]12C[O:3]2
bonds: broken S1–C2, O3–N4; formed S1–N4, C2–O3
reaction energy: -186 ± 2 kJ/mol
barrier: 153 ± 9 kJ/mol

reactant: C1NS[C:1]12CO[NH:2]2
product: C1N[S+]=[C:1]1CO[NH-:2]
bonds: broken C1–N2
reaction energy: +161 ± 9 kJ/mol
barrier: 184 ± 9 kJ/mol

reactant: C1ON[C:4]12[CH2:1][NH:2][S:3]2
product: C1ON[C:4]1=[S:3].[CH2:1]=[NH:2]
bonds: broken C1–C4, N2–S3
reaction energy: 0 ± 2 kJ/mol
barrier: 208 ± 9 kJ/mol

reactant: N1O[CH2:5][C:4]12[CH2:1][NH:2][S:3]2
product: N1O[CH:5]=[C:4]1[SH:3].[CH2:1]=[NH:2]
bonds: broken C1–C4, N2–S3, C5–H6; formed S3–H6
reaction energy: +54 ± 2 kJ/mol
barrier: 281 ± 3 kJ/mol


reactant: NS[C:1]1=C(C=O)[CH:2]1N
product: NS[C:1]/C(C=O)=[CH:2]/N
bonds: broken C1–C2
reaction energy: -48 ± 2 kJ/mol
barrier: 45 ± 2 kJ/mol

reactant: NC1C(C=[O:2])=C1S[NH2:1]
product: NC1/C(=C/[OH:2])[C-]1[S+]=[NH:1]
bonds: broken N1–H3; formed O2–H3
reaction energy: +81 ± 2 kJ/mol
barrier: 97 ± 2 kJ/mol

reactant: NC1C(C=[O:3])=C1[S:2][NH2:1]
product: NC1C(=[S:2])/C1=C\[O:3][NH2:1]
bonds: broken N1–S2; formed N1–O3
reaction energy: +156 ± 2 kJ/mol
barrier: 276 ± 4 kJ/mol


reactant: CO[CH:1](F)N=[NH:2].O[C:3]1=[CH:4]C1CF
product: CO/[C:1](F)=N/[NH:2][C@:3]1(O)[C@H](CF)[CH2:4]1
bonds: broken C1–H5; formed N2–C3, H5–C4
reaction energy: -235 ± 4 kJ/mol
barrier: 109 ± 4 kJ/mol

reactant: COC(F)N=N.FC[CH:3]1C=[C:2]1[OH:1]
product: COC(F)N=N.FC[CH2:3]C=[C:2]=[O:1]
bonds: broken O1–H4, C2–C3; formed C3–H4
reaction energy: -168 ± 4 kJ/mol
barrier: 144 ± 4 kJ/mol


reactant: O=C=C(CS)/N=C/[C:1](O)([OH:2])[OH:3]
product: O=C=C(CS)/N=C/[C:1](O)=[O:2].[OH2:3]
bonds: broken C1–O3, O2–H4; formed O3–H4
reaction energy: +4 ± 3 kJ/mol
barrier: 177 ± 3 kJ/mol

reactant: O=[C:1]=C(C[SH:2])/N=[CH:3]/C(O)(O)O
product: O=[C:1]1/C(=N\[CH2:3]C(O)(O)O)C[S:2]1
bonds: broken S2–H4; formed C1–S2, C3–H4
reaction energy: -88 ± 3 kJ/mol
barrier: 224 ± 3 kJ/mol

reactant: O=C=C(C[SH:1])/[N:2]=[CH:3]/C(O)(O)O
product: O=C=C1C[S:1][CH:3](C(O)(O)O)[NH:2]1
bonds: broken S1–H4; formed S1–C3, N2–H4
reaction energy: -31 ± 3 kJ/mol
barrier: 224 ± 4 kJ/mol

reactant: O=[C:1]=C(CS)/N=C/[C:2](O)(O)[OH:3]
product: O=[C:1](/C(CS)=N\C=[C:2](O)O)[OH:3]
bonds: broken C2–O3; formed C1–O3
reaction energy: -99 ± 3 kJ/mol
barrier: 248 ± 3 kJ/mol

reactant: OC(O)(O)/[CH:4]=[N:3]/[C:2](=C=[O:1])CS
product: OC(O)(O)[C:4]#[N:3].SC[C:2]#C[OH:1]
bonds: broken C2–N3, C4–H5; formed O1–H5
reaction energy: +171 ± 3 kJ/mol
barrier: 293 ± 3 kJ/mol


reactant: C=C(CC)/C(=C/[O:2][CH3:3])[SH:1]
product: C=C(CC)/C(=C/[OH:2])[S:1][CH3:3]
bonds: broken S1–H4, O2–C3; formed S1–C3, O2–H4
reaction energy: -59 ± 3 kJ/mol
barrier: 224 ± 9 kJ/mol


reactant: BrON1[CH:1]=[N:2]1.FC1[CH:3]=CN=[CH:4]1
product: F[C@@H]1[C@@H:3]2C=N[C@H:4]1[N:2]1N(OBr)[C@H:1]12
bonds: formed C1–C3, N2–C4
reaction energy: -146 ± 3 kJ/mol
barrier: 42 ± 3 kJ/mol


reactant: CC(C=[C:2]=N)=[CH2:1].NC=[C:3]=[C:4]1CC1
product: CC1=C[C:2](=N)/[C:3](=C/N)[C:4]2(CC2)[CH2:1]1
bonds: formed C1–C4, C2–C3
reaction energy: -348 ± 4 kJ/mol
barrier: 79 ± 4 kJ/mol

reactant: C[C:2](C=C=N)=[CH2:1].N[CH:3]=[C:4]=C1CC1
product: C[C@@:2]1(C=C=N)[CH2:1][C:4](=C2CC2)[C@@H:3]1N
bonds: formed C1–C4, C2–C3
reaction energy: -121 ± 4 kJ/mol
barrier: 87 ± 4 kJ/mol

reactant: CC(C=[C:2]=N)=[CH2:1].NC=C=C1C[CH2:3]1
product: C/C(=C/[CH:2]=N)[CH2:1][CH:3]1CC1=C=CN
bonds: broken C3–H4; formed C1–C3, C2–H4
reaction energy: -128 ± 4 kJ/mol
barrier: 248 ± 4 kJ/mol


reactant: Cc1n[nH:1]cc1Cl.OCO[C:2]#[C:3]Cl
product: Cc1n[n:1](/[C:2](OCO)=[CH:3]/Cl)cc1Cl
bonds: broken N1–H4; formed N1–C2, H4–C3
reaction energy: -216 ± 4 kJ/mol
barrier: 179 ± 4 kJ/mol


reactant: CC1CN/C(=[CH:4]\Cl)[N:3]1[CH2:2][CH3:1]
product: CC1CNC([CH2:4]Cl)=[N:3]1.[CH2:1]=[CH2:2]
bonds: broken C1–H5, C2–N3; formed C4–H5
reaction energy: +53 ± 3 kJ/mol
barrier: 224 ± 3 kJ/mol

reactant: CC[N:1]1/C(=C/Cl)[NH:2]CC1C
product: CC[NH+:1]1/C(=C/Cl)[N-:2]CC1C
bonds: broken N2–H3; formed N1–H3
reaction energy: +169 ± 3 kJ/mol
barrier: 312 ± 3 kJ/mol

reactant: CC[N:1]1/C(=C/Cl)NC[CH:2]1[CH3:3]
product: CC[NH:1]/C(=C/Cl)NC[CH:2]=[CH2:3]
bonds: broken N1–C2, C3–H4; formed N1–H4
reaction energy: +76 ± 3 kJ/mol
barrier: 318 ± 3 kJ/mol

reactant: CC1CN/C(=C\Cl)[N:3]1[CH2:2][CH3:1]
product: CC1CN/C(=C\Cl)[NH:3]1.[CH2:1]=[CH2:2]
bonds: broken C1–H4, C2–N3; formed N3–H4
reaction energy: +97 ± 3 kJ/mol
barrier: 329 ± 3 kJ/mol

reactant: CCN1/C(=C/Cl)[NH:1][CH2:2][CH:3]1C
product: CCN(/C(=C/Cl)[N:1]=[CH2:2])[CH2:3]C
bonds: broken N1–H4, C2–C3; formed C3–H4
reaction energy: +106 ± 3 kJ/mol
barrier: 493 ± 3 kJ/mol


reactant: CS[CH:1]([CH3:2])[S:3]C
product: CS[CH:1]=[CH2:2].C[SH:3]
bonds: broken C1–S3, C2–H4; formed S3–H4
reaction energy: +99 ± 2 kJ/mol
barrier: 271 ± 2 kJ/mol

reactant: C[CH:3]([S:2][CH3:1])[S:4]C
product: C[CH:3]([CH3:1])[S:2][S:4]C
bonds: broken C1–S2, C3–S4; formed C1–C3, S2–S4
reaction energy: -33 ± 2 kJ/mol
barrier: 344 ± 2 kJ/mol

reactant: CC([S:2][CH3:1])[S:3][CH3:4]
product: CC1[S+:2]([CH2-:1])[S:3]1.[CH4:4]
bonds: broken C1–H5, S3–C4; formed S2–S3, C4–H5
reaction energy: +193 ± 2 kJ/mol
barrier: 345 ± 9 kJ/mol

reactant: CS[CH:1]([CH3:2])[S:3][CH3:4]
product: CS[C:1](=[CH2:2])[SH:3].[CH4:4]
bonds: broken C1–H5, C2–H6, S3–C4; formed S3–H5, C4–H6
reaction energy: +78 ± 2 kJ/mol
barrier: 376 ± 9 kJ/mol

reactant: CS[CH:1](C)[S:2][CH3:3]
product: CS[CH2:1]C.[S:2]=[CH2:3]
bonds: broken C1–S2, C3–H4; formed C1–H4
reaction energy: +117 ± 2 kJ/mol
barrier: 414 ± 2 kJ/mol


reactant: CC[C:1](C)([OH:2])[C:3](=N)C(C=O)=[S:4]
product: CC[C:1](C)=[O:2].N=[C:3]=C(C=O)[SH:4]
bonds: broken C1–C3, O2–H5; formed S4–H5
reaction energy: +58 ± 3 kJ/mol
barrier: 161 ± 3 kJ/mol

reactant: CCC(C)(C(=N)C(=S)[CH:2]=[O:3])[OH:1]
product: CC[C@]1(C)C(=N)C(=S)[C@@H:2]([OH:3])[O:1]1
bonds: broken O1–H4; formed O1–C2, O3–H4
reaction energy: -39 ± 3 kJ/mol
barrier: 163 ± 3 kJ/mol

reactant: CCC(C)(C(=N)C(C=O)=[S:2])[OH:1]
product: CCC1(C)C(=N)/C(=C\[O-])[SH+:2][O:1]1
bonds: broken O1–H3; formed O1–S2, S2–H3
reaction energy: +110 ± 3 kJ/mol
barrier: 229 ± 3 kJ/mol

reactant: CCC(C)(O)C(=N)[C:1](=[S:2])[CH:3]=O
product: CCC(C)(O)C(=N)[C:1][SH:2].[O+]#[C-:3]
bonds: broken C1–C3, C3–H4; formed S2–H4
reaction energy: +164 ± 3 kJ/mol
barrier: 249 ± 3 kJ/mol

reactant: CCC(C)(C(=N)[C:2](=S)[CH:3]=O)[OH:1]
product: CCC(C)(C(=N)[CH:2]=S)[O:1][CH:3]=O
bonds: broken O1–H4, C2–C3; formed O1–C3, C2–H4
reaction energy: -32 ± 3 kJ/mol
barrier: 356 ± 9 kJ/mol

reactant: C[CH2:1][C:2](C)(C(=N)C(=S)C=O)[OH:3]
product: C[C:2](C(=N)C(=S)C=O)=[O:3].C[CH3:1]
bonds: broken C1–C2, O3–H4; formed C1–H4
reaction energy: +48 ± 3 kJ/mol
barrier: 359 ± 3 kJ/mol